Computed reactions and their energies (electronic energies, gas phase; products apart; closed-shell steps only)

reaction, reaction energy (kcal/mol)
NNC(=O)C(=C=O)N=S -> NNC(=O)C1=NSC1=O | -9.9 ± 2.1
NNC(=O)C(=C=O)N=S -> O=C=C1NSNNC1=O | -0.8 ± 2.1
NNC(=O)C(=C=O)N=S -> O=C1NNC(=O)C1N=S | -7.7 ± 2.1
CC(CN)CON -> C=C(C)CN.NO | 14.0 ± 0.5
CC(CN)CON -> CC(C=O)CN.N | -34.2 ± 0.5
CC(CN)CON -> C=N.CCCON | 22.1 ± 0.5
C=C1CCC=CC1(C)OC -> C=C1CCCC=C1C.C=O | 6.2 ± 0.4
C=C1CCC=CC1(C)OC -> C=C1CCC=CC1C.C=O | 11.9 ± 0.4
CCPC(C)(O)CCO -> CC/P=C(\C)CCO.O | 12.5 ± 0.6
CCPC(C)(O)CCO -> C=C(CCO)PCC.O | 14.8 ± 0.6
CCPC(C)(O)CCO -> C=CC(C)(O)PCC.O | 12.9 ± 0.6
CCPC(C)(O)CCO -> C.CCPC(=O)CCO | 7.0 ± 0.6
CCPC(C)(O)CCO -> CCO.CCPC(C)=O | 9.3 ± 0.6
CCPC(C)(O)CCO -> C=O.CCPC(C)(C)O | 18.9 ± 0.6